Substituent effects on [R]CC(N)(O)C(=C)C (loss of ammonia), computed (gas phase, electronic energies; products apart; lowest routes found)

R = acetamido: C=C(C)C(N)(O)CNC(C)=O → C=C(C)C(=O)CNC(C)=O.N

| R | barrier (kcal/mol) | reaction energy (kcal/mol) |
|---|---|---|
| H | 39.7 ± 0.5 | +3.5 ± 0.5 |
| tert-butyl | 38.1 ± 0.8 | +1.1 ± 0.8 |
| 2-oxopropyl | 41.5 ± 0.8 | +5.2 ± 0.8 |
| 4-cyanophenyl | 38.9 ± 1.1 | +6.5 ± 1.1 |
| acetamido | 35.9 ± 0.8 | +6.5 ± 0.8 |